Calculated barriers (electronic energies, gas phase; relative to separate molecules; closed-shell steps only)

{
 "reactant": "O=C=C(S)CB(O)O",
 "reactions_ev": [
  {
   "product": "O=C1SC1CB(O)O",
   "barrier": 1.9,
   "error": 0.02
  },
  {
   "product": "O=C1OB(O)CC1S",
   "barrier": 2.06,
   "error": 0.02
  },
  {
   "product": "O=CC(=S)CB(O)O",
   "barrier": 2.47,
   "error": 0.09,
   "type": "[1,3] hydrogen shift"
  },
  {
   "product": "OB(O)CC([S-])=C=[OH+]",
   "barrier": 2.48,
   "error": 0.09,
   "type": "[1,4] hydrogen shift"
  },
  {
   "product": "OB(O)OC1=C(S)C1",
   "barrier": 2.52,
   "error": 0.03
  }
 ]
}


{
 "reactant": "CC#CC(=O)C(=O)Cl",
 "reactions_ev": [
  {
   "product": "CC1=C(C(=O)Cl)C1=O",
   "barrier": 2.76,
   "error": 0.03
  },
  {
   "product": "C=C=C=C(O)C(=O)Cl",
   "barrier": 2.8,
   "error": 0.02,
   "type": "[1,5] hydrogen shift"
  },
  {
   "product": "C=C=C=C=O.O=CCl",
   "barrier": 3.17,
   "error": 0.02
  }
 ]
}


{
 "reactant": "O=CC(=O)C(=O)c1ccc(Cl)cc1",
 "reactions_ev": [
  {
   "product": "O=C1C(=O)C2=CCC(Cl)=CC2C1=O",
   "barrier": 3.71,
   "error": 0.04
  }
 ]
}


{
 "reactant": "CC(=C=O)C(F)(F)F.F",
 "reactions_ev": [
  {
   "product": "CC(C(=O)F)C(F)(F)F",
   "barrier": 1.44,
   "error": 0.03,
   "type": "addition"
  },
  {
   "product": "C/C(=C(/O)F)C(F)(F)F",
   "barrier": 1.79,
   "error": 0.03,
   "type": "addition"
  },
  {
   "product": "CC(F)([C]O)C(F)(F)F",
   "barrier": 2.73,
   "error": 0.03,
   "type": "addition"
  },
  {
   "product": "CC(F)C(F)(F)F.[C-]#[O+]",
   "barrier": 2.74,
   "error": 0.03
  },
  {
   "product": "CC(F)(C=O)C(F)(F)F",
   "barrier": 3.2,
   "error": 0.03,
   "type": "addition"
  }
 ]
}


{
 "reactant": "C=C1C(S)=C(C)C1(C)C",
 "reactions_ev": [
  {
   "product": "CC1(C)[C@@]2(C)C(=S)[C@]12C",
   "barrier": 2.17,
   "error": 0.03
  },
  {
   "product": "C=C1C(=S)C(C)C1(C)C",
   "barrier": 2.21,
   "error": 0.03
  },
  {
   "product": "C=CC(C)(C)C(C)=C=S",
   "barrier": 2.66,
   "error": 0.03
  },
  {
   "product": "CCC1=C(S)C(C)=C1C",
   "barrier": 3.75,
   "error": 0.09,
   "type": "[1,5] shift of a group"
  },
  {
   "product": "CC1(C)[C@@]2(C)C[C@]12[C]S",
   "barrier": 4.18,
   "error": 0.03
  }
 ]
}


{
 "reactant": "C#[N+][O-].O=C=CCc1ccc(Cl)cc1",
 "reactions_ev": [
  {
   "product": "O=C=CCC1=CC=C(Cl)[C@@H]2ON=C[C@H]12",
   "barrier": 0.94,
   "error": 0.04,
   "type": "[3+2] cycloaddition"
  },
  {
   "product": "O=C=CCc1ccc(Cl)cc1.[C-]#[N+]O",
   "barrier": 2.75,
   "error": 0.04,
   "type": "hydrogen shift, carried by another molecule"
  }
 ]
}


{
 "reactant": "CC(=O)CC(=C=O)P(C)C",
 "reactions_ev": [
  {
   "product": "CC1C=C(P(C)C)C(=O)O1",
   "barrier": 1.34,
   "error": 0.03
  },
  {
   "product": "CP(C)[C@@]12C[C@]1(C)OC2=O",
   "barrier": 1.46,
   "error": 0.03
  },
  {
   "product": "C=P(C)=C(C=O)CC(C)=O",
   "barrier": 2.31,
   "error": 0.03,
   "type": "[1,4] hydrogen shift"
  },
  {
   "product": "C=PC.CC(=O)CC#CO",
   "barrier": 2.81,
   "error": 0.03
  },
  {
   "product": "C=C1CC(P(C)C)C(=O)O1",
   "barrier": 2.96,
   "error": 0.03
  },
  {
   "product": "C=PC.CC(=O)CC=C=O",
   "barrier": 3.28,
   "error": 0.03
  },
  {
   "product": "CP(C)C1=C(O)CC(=O)C1",
   "barrier": 3.48,
   "error": 0.03
  }
 ]
}


{
 "reactant": "C=C(C)CN=O.C=C1OC1CC",
 "reactions_ev": [
  {
   "product": "C=C(CC[C@@H]1O[C@@H]1CC)CN=O",
   "barrier": 1.66,
   "error": 0.04,
   "type": "addition"
  }
 ]
}